Loss of ketene, calculated (gas phase, electronic energies; closed-shell steps only; from a machine-learned potential)

barrier in kcal/mol
C=CO[SiH3]>>C=C=O.[SiH4]  73.8 ± 0.3
C=C(O)CC(Cl)SNC>>C=C=O.CNSC(C)Cl  94.2 ± 0.6
CC(=O)/C(N)=C(\C)F>>C/C(F)=C/N.C=C=O  81.8 ± 0.6
C/C=C/N(C)C(C)=O>>C/C=C/NC.C=C=O  76.9 ± 0.6
CC(=O)SC#N>>C=C=O.N=C=S  42.9 ± 0.5
CC(=O)O/C(C)=[NH+]\S>>C/C(O)=[NH+]/S.C=C=O  22.3 ± 0.6
CNSC=C=O>>C=C=O.CN=S  67.4 ± 0.4
C/C(N)=N/C(=O)CC=O>>C=C=O.CC(N)N=C=O  66.5 ± 0.6